Computed reactions, easiest found (gas phase, no zero-point energy; reactants and products apart; ±2 kJ/mol)

Reactions of BC.CS(=O)c1ccco1

| product | reaction energy (kJ/mol) | barrier (kJ/mol) |
|---|---|---|
| CBC1(S(C)=O)C=CCO1 | -77 | 107 |
| BC1(S(C)=O)OC=CC1C | -28 | 112 |


Reactions of BC.Oc1ccco1

| product | reaction energy (kJ/mol) | barrier (kJ/mol) |
|---|---|---|
| CB[C@@H]1C=CO[C@H]1O | -93 | 18 |
| CBC1C=C(O)OC1 | -75 | 29 |
| CBC1(O)CC=CO1 | -78 | 37 |
| BC1C=COC1=O.C | -52 | 54 |
| C[BH-]1[O+]2CC=CC12O | -80 | 100 |
| B[C@@H]1OC(O)=C[C@@H]1C | -30 | 102 |
| B[C@@H]1C=CO[C@@]1(C)O | -41 | 111 |
| [BH2-]1CC2(C=CCO2)[OH+]1 | -47 | 172 |


Reactions of BC.Nc1ccco1

| product | reaction energy (kJ/mol) | barrier (kJ/mol) |
|---|---|---|
| CBC1CC=C(N)O1 | -77 | 2 |
| B[C@@H]1OC(N)=C[C@@H]1C | -27 | 103 |
| NC12C=CC[O+]1[BH2-]C2 | -59 | 176 |


Reactions of C=CCc1ccco1.C=P(C)(C)C

| product | reaction energy (kJ/mol) | barrier (kJ/mol) |
|---|---|---|
| C=P(C)(C)CCCCc1ccco1 | -98 | 127 |